Easiest reactions found, calculated (gas phase, no zero-point energy; reactants and products apart; closed-shell steps only)

reaction, barrier, reaction energy (eV)
C=C1C=CC1/C=C(/C)S >> C=C=C/C=C/C=C(/C)S  1.44 ± 0.03  -0.10 ± 0.03
C=C1C=CC1/C=C(/C)S >> C=C/C=C\C=C/C(C)=S  1.92 ± 0.03  -0.67 ± 0.03
C=C1C=CC1/C=C(/C)S >> C=CC(=C)/C=C/C(C)=S  1.95 ± 0.03  -0.69 ± 0.03
C=C1C=CC1/C=C(/C)S >> C=C/C=C\C=C\C(C)=S  1.96 ± 0.03  -0.87 ± 0.03
C=C1C=CC1/C=C(/C)S >> C=C1C=CC1CC(C)=S  2.26 ± 0.03  -0.08 ± 0.03
C=C1C=CC1/C=C(/C)S >> C=C(S)[C@H]1[C@@H]2C=C[C@@]21C  2.65 ± 0.03  +0.79 ± 0.03
C=C1C=CC1/C=C(/C)S >> C[C@]1(S)CC2=C[C@H]3[C@@H]2[C@H]31  3.03 ± 0.03  +1.31 ± 0.03
C=C1C=CC1/C=C(/C)S >> CC1=CC=C1/C=C(/C)S  3.57 ± 0.03  +1.07 ± 0.03
C/N=C(\C)S/N=C(\C)CO >> C=O.CC#N.CNC(C)=S  1.98 ± 0.03  +0.14 ± 0.03
C/N=C(\C)S/N=C(\C)CO >> C/N=C(\C)SNC1(C)CO1  2.06 ± 0.03  +0.56 ± 0.03
C/N=C(\C)S/N=C(\C)CO >> C=C(CO)[N-][S+]1C(C)N1C  2.82 ± 0.03  +2.00 ± 0.03
C/N=C(\C)S/N=C(\C)CO >> C/C=N\S/C(C)=N/C.C=O  4.26 ± 0.03  +0.97 ± 0.03
C/C=C(/C)C(O)F >> C/C=C(/C)C=O.F  1.72 ± 0.02  +0.28 ± 0.02
C/C=C(/C)C(O)F >> C=C/C(C)=C/O.F  2.29 ± 0.02  +0.62 ± 0.02
C/C=C(/C)C(O)F >> CC[C@]1(C)O[C@@H]1F  2.83 ± 0.02  +0.46 ± 0.02
C/C=C(/C)C(O)F >> C[C@H]1[C@H](O)[C@@]1(C)F  2.86 ± 0.02  +0.65 ± 0.02
C/C=C(/C)C(O)F >> CC[C@]1(C)O[C@H]1F  2.90 ± 0.02  +0.46 ± 0.02
C/C=C(/C)C(O)F >> C=C/C(C)=C/F.O  3.12 ± 0.02  +0.74 ± 0.02
C/C=C(/C)C(O)F >> C/C=C(/C)C(=O)F.[H][H]  3.80 ± 0.02  +0.54 ± 0.02
C#CC(C)=C=CC(=C)C(=C)C >> C#CC(=C)/C=C/C(=C)C(=C)C  3.05 ± 0.02  -0.64 ± 0.02
C#C[C@H](O)[C@@H](F)CC >> C/C=C\F.C=C=CO  2.62 ± 0.02  +1.09 ± 0.02
C#C[C@H](O)[C@@H](F)CC >> C#CC(O)/C=C/C.F  2.65 ± 0.02  +0.65 ± 0.02
C#C[C@H](O)[C@@H](F)CC >> C=C1O[C@@H]1[C@@H](F)CC  3.35 ± 0.02  +0.13 ± 0.02
C/C=C1/C=COC(=O)O1 >> CC=C=CC=O.O=C=O  1.96 ± 0.02  +0.29 ± 0.02
C/C=C1/C=COC(=O)O1 >> C=CC(=O)/C=C\OC=O  3.79 ± 0.02  +0.69 ± 0.02
C/C=C1/C=COC(=O)O1 >> C=CC1=CCOC(=O)O1  3.85 ± 0.02  +0.19 ± 0.02
CC(N)(C=O)CC=N >> C[C@]1(N)CC=N[C@H]1O  1.77 ± 0.02  -0.31 ± 0.02
CC(N)(C=O)CC=N >> C=CN.CC(=N)C=O  2.05 ± 0.03  +0.93 ± 0.02
CC(N)(C=O)CC=N >> C[C@]1(CC=N)N[C@@H]1O  2.78 ± 0.02  +0.84 ± 0.02
CC(N)(C=O)CC=N >> C[C@]1(N)C=CN[C@@H]1O  2.83 ± 0.03  -0.10 ± 0.02
CC(N)(C=O)CC=N >> CC(=N)CC=N.[C-]#[O+].[H][H]  3.29 ± 0.03  +1.36 ± 0.02
ClOOCl.O=C(Cl)C1NN1 >> ClOCl.O=C(OCl)C1NN1  1.96 ± 0.09  -0.77 ± 0.03